Calculated reactions (gas phase, electronic energies; reactants and products apart; machine-learned potential)

reactant: N#C[C@H]1C[C@:2]([CH3:1])([Cl:3])S1
product: N#CC1C[C:2](=[CH2:1])S1.[ClH:3]
bonds: broken C1–H4, C2–Cl3; formed Cl3–H4
barrier: 41.4 ± 0.6 kcal/mol
reaction energy: +19.2 ± 0.6 kcal/mol

reactant: N#C[C@H]1C[C@@:2](Cl)([CH3:1])[S:3]1
product: N#CC(C[C:2](Cl)=[CH2:1])[SH:3]
bonds: broken C1–H4, C2–S3; formed S3–H4
barrier: 58.0 ± 2.1 kcal/mol
reaction energy: +5.4 ± 0.6 kcal/mol

reactant: C[C@:1]1(Cl)[CH2:2][C@H:3](C#N)[S:4]1
product: C[C:1](Cl)=[CH2:2].N#C[CH:3]=[S:4]
bonds: broken C1–S4, C2–C3
barrier: 63.5 ± 2.1 kcal/mol
reaction energy: +30.6 ± 0.6 kcal/mol


reactant: C[C@@H](CN)[C@:1](C)([F:2])[SH:3]
product: CC(CN)[C:1](C)=[S:3].[FH:2]
bonds: broken C1–F2, S3–H4; formed F2–H4
barrier: 43.8 ± 0.6 kcal/mol
reaction energy: +9.1 ± 0.6 kcal/mol

reactant: C[C@@H](CN)[C@:1](S)([CH3:2])[F:3]
product: CC(CN)[C:1](S)=[CH2:2].[FH:3]
bonds: broken C1–F3, C2–H4; formed F3–H4
barrier: 51.8 ± 0.6 kcal/mol
reaction energy: +13.7 ± 0.6 kcal/mol

reactant: C[C@@](F)(S)[C@@H:1](C)[CH2:2][NH2:3]
product: CC(F)(S)[C:1](C)=[CH2:2].[NH3:3]
bonds: broken C1–H4, C2–N3; formed N3–H4
barrier: 64.8 ± 0.6 kcal/mol
reaction energy: +12.4 ± 0.6 kcal/mol

reactant: C[C@@H](CN)[C@@:1](F)([CH3:2])[SH:3]
product: CC(CN)[C:1](F)=[CH2:2].[SH2:3]
bonds: broken C1–S3, C2–H4; formed S3–H4
barrier: 66.7 ± 0.6 kcal/mol
reaction energy: +21.1 ± 0.6 kcal/mol

reactant: C[C@@H:1](CN)[C@:2](C)(F)[SH:3]
product: C[C:2](F)=[S:3].C[CH2:1]CN
bonds: broken C1–C2, S3–H4; formed C1–H4
barrier: 80.0 ± 0.6 kcal/mol
reaction energy: +17.1 ± 0.6 kcal/mol

reactant: C[C@@H](CN)[C@@:1](F)([CH3:2])[SH:3]
product: CC(CN)[C:1](F)=[S:3].[CH4:2]
bonds: broken C1–C2, S3–H4; formed C2–H4
barrier: 91.1 ± 2.1 kcal/mol
reaction energy: +13.9 ± 0.6 kcal/mol


reactant: CP[C:4]#[C:3]C.Cc1n[c:2](O)o[cH:1]1
product: CP[C:4]1=[C:3](C)[C@H:1]2O[C@:2]1(O)N=C2C
bonds: formed C1–C3, C2–C4
barrier: 26.3 ± 0.8 kcal/mol
reaction energy: -17.3 ± 0.8 kcal/mol

reactant: CP[C:4]#C[CH3:3].C[c:1]1nc(O)o[cH:2]1
product: CP[C:4](=C=[CH2:3])[C@H:2]1OC(O)=N[C@@H:1]1C
bonds: broken C3–H5; formed C1–H5, C2–C4
barrier: 39.0 ± 0.8 kcal/mol
reaction energy: -9.9 ± 0.8 kcal/mol

reactant: CC#CP[CH3:3].Cc1n[c:2](O)o[cH:1]1
product: CC#CP[CH2:3][C@@H:1]1O[C@@H:2](O)N=C1C
bonds: broken C3–H4; formed C1–C3, C2–H4
barrier: 67.9 ± 0.8 kcal/mol
reaction energy: -6.0 ± 0.8 kcal/mol


reactant: C=[C:1](C#[C:2]NC)[CH2:3][NH2:4]
product: C=[C:1]=C=[CH:2]NC.[CH2:3]=[NH:4]
bonds: broken C1–C3, N4–H5; formed C2–H5
barrier: 53.0 ± 0.6 kcal/mol
reaction energy: +26.7 ± 0.6 kcal/mol

reactant: C[NH:2]C#CC(CN)=[CH2:1]
product: C[N:2]=C=C=C(CN)[CH3:1]
bonds: broken N2–H3; formed C1–H3
barrier: 65.6 ± 0.6 kcal/mol
reaction energy: -2.2 ± 0.6 kcal/mol

reactant: NCC(C#CN[CH3:2])=[CH2:1]
product: NCC(=C=[C-][NH+]=[CH2:2])[CH3:1]
bonds: broken C2–H3; formed C1–H3
barrier: 69.7 ± 0.7 kcal/mol
reaction energy: +35.7 ± 0.6 kcal/mol

reactant: C=C(CN)[C:1]#[C:2][NH:3]C
product: C=C(CN)[C:1]1=[CH:2][N:3]1C
bonds: broken N3–H4; formed C1–N3, C2–H4
barrier: 73.2 ± 0.6 kcal/mol
reaction energy: +33.2 ± 0.6 kcal/mol